Calculated relative energies of isomers, kcal/mol (electronic energies, gas phase; best shapes found; from a machine-learned potential, ±0.4 kcal/mol)

Cc1ccnnc1N  0.0
Cc1ccn[nH]c1=N  6.1
CC1C=CN=NC1=N  35.5
[C-]#[N+]/N=C(/N)C(=C)C  47.1
C[C@]12[C@@H]3[C@H]1N=N[C@@]32N  63.7

---

O=C=CCCl  0.0
O=C1CC1Cl  23.7
OC1=CC1Cl  36.3

---

C=C=C=C1OCCC1C  0.0
CC#C[C@]12C[C@H]1CCO2  4.2
CC#C[C@]12O[C@H]1C[C@H]2C  18.9
C=C=C=C=C(C)CCO  19.3
C=CC#COCCC=C  24.1

---

CC1=NSCN1  0.0
C=C1NCSN1  19.7
CC1=N[SH+]C[N-]1  30.6
C=[NH+]/C(C)=N\[S-]  39.5
C=C1[N-]SC[NH2+]1  53.1